[2+2] cycloaddition, calculated barrier and reaction energy (gas phase, electronic energies; relative to separate molecules)

barrier, reaction energy in kcal/mol
C1=CCSN=1.O=CC(O)O>>OC(O)[C@H]1O[C@@H]2CSN=C21  -0.5 ± 2.2  -56.3 ± 2.1
B1C=COC1.C#COC(C)Cl>>CC(Cl)OC1=C[BH-]2C[O+]=CC21  18.3 ± 0.8  -14.2 ± 0.8
C=CC(O)=C=O.O=C1CCNC1>>C=C[C@]1(O)C(=O)O[C@]12CCNC2  19.4 ± 2.2  -34.5 ± 0.8
CC(=O)C=C=O.CC1C=CN=N1>>CC(=O)[C@H]1C(=O)N2C=C[C@@H](C)N12  25.4 ± 2.2  -8.5 ± 0.9